Substituent effects on [R]CC(C=O)P(C)C ([1,3] hydrogen shift), computed (electronic energies, gas phase; closed-shell steps only; lowest routes found; ±3 kJ/mol)

R = 2-oxopropyl: CC(=O)CCC(C=O)P(C)C → CC(=O)CC/C(=C/O)P(C)C

| R | barrier (kJ/mol) | reaction energy (kJ/mol) |
|---|---|---|
| isopropyl | 281 | 39 |
| hydroxy | 279 | 17 |
| H | 282 | 18 |
| 2-oxopropyl | 291 | 24 |
| methylsulfonyl | 278 | 17 |